Computed reactions, easiest found (gas phase, electronic energies; from a machine-learned potential, ±0.5 kcal/mol)

reaction, barrier, reaction energy (kcal/mol)
C=C(BC)/C=N/C >> CB=C(C)/C=N/C  52  14
C=C(BC)/C=N/C >> C=N/C=C(/C)BC  82  2